Isomers, calculated energies in kcal/mol (gas phase, no zero-point energy; best shapes found; from a machine-learned potential)

| isomer | energy |
|---|---|
| CP(C)CC=O | 0.0 |
| CP(C)/C=C\O | 4.7 ± 0.4 |
| C=P(C)=CCO | 46.6 ± 0.4 |

| isomer | energy |
|---|---|
| O/C=C\Cc1ccccc1 | 0.0 |
| C1=CCC2(C=C1)CC=CO2 | 23.8 ± 0.5 |
| O=C[C@@H]1C[C@H]2C=CC=C[C@H]12 | 42.6 ± 0.4 |

| isomer | energy |
|---|---|
| C/N=C\[C@@]12NCC[C@]1(C)S2 | 0.0 |
| CN=C=C1NCCC1(C)S | 15.9 ± 0.7 |
| CCNC(=C=NC)C(C)=S | 18.5 ± 0.8 |
| C=C(S)CCNC#CNC | 46.0 ± 0.7 |
| C[NH+]=C=C1NCCC1(C)[S-] | 47.4 ± 0.7 |
| C[N+]#C[C@@H]1NCC[C@@]1(C)[S-] | 47.5 ± 0.7 |

| isomer | energy |
|---|---|
| CC(=O)C(=C=O)C#N | 0.0 |
| CC(=C=O)C(=O)C#N | 5.8 ± 0.6 |
| C[C@@]12O[C@]1(C#N)C2=O | 66.5 ± 0.6 |

| isomer | energy |
|---|---|
| O=CCc1ccccc1 | 0.0 |
| O/C=C\c1ccccc1 | 4.8 ± 0.4 |
| O=C/C=C1/C=CC=CC1 | 25.4 ± 0.4 |

| isomer | energy |
|---|---|
| C/C=C1\N=CNB1C | 0.0 |
| C=Cc1[nH]c[nH+][b-]1C | 11.4 ± 0.6 |
| C/C=C1/B(C)NC1=N | 19.7 ± 0.6 |
| C=CC1(B(C)N)C=N1 | 42.5 ± 0.6 |
| C=C[C@@]12N[C@@H]1NB2C | 55.5 ± 0.6 |

| isomer | energy |
|---|---|
| NN([SiH3])/C=C1\CS1 | 0.0 |
| NN=C=C([SiH3])CS | 5.0 ± 0.5 |
| C=C=C(S)N(N)[SiH3] | 8.5 ± 0.5 |
| NN([SiH3])C#CCS | 12.2 ± 0.5 |
| NN([SiH3])[C]C1CS1 | 22.7 ± 0.5 |
| N=[N+]([SiH3])/[C-]=C/CS | 30.1 ± 0.5 |

| isomer | energy |
|---|---|
| C[C@@H]1CN2C[C@H]1SSC2=O | 0.0 |
| CC1COC(=S)N1CC=S | 17.2 ± 0.7 |
| C=NC(=S)OCC(C)C=S | 39.5 ± 0.7 |
| C[C@@H]1COC2=NC[C@H]1SS2 | 46.1 ± 0.7 |
| C[C@@H]1COC(=S=S)N2C[C@@H]12 | 48.1 ± 0.7 |

| isomer | energy |
|---|---|
| C/C(C1=CCCC1)=C(/S)C=O | 0.0 |
| C=C(C1=CCCC1)/C(S)=C\O | 8.3 ± 0.8 |
| C/C(C1=CCCC1)=C1\SC1O | 11.2 ± 0.8 |

| isomer | energy |
|---|---|
| C/C=C/C=C/C(O)CC | 0.0 |
| C=C/C=C/CC(O)CC | 3.4 ± 0.4 |
| C/C=C/[C@@H]1C[C@@H](CC)O1 | 11.5 ± 0.4 |
| CC=C=CCC(O)CC | 16.4 ± 0.4 |